Calculated barriers (electronic energies, gas phase; relative to separate molecules; from a machine-learned potential)

CNC#CPC.CS/N=C1\SNN1Cl
* CN=C=C(PC)C1(NSC)SNN1Cl, activation energy 23.6 ± 1.0 kcal/mol  (addition)
* CNC(=C=PC)N(SC)C1SNN1Cl, activation energy 31.3 ± 1.0 kcal/mol  (addition)


CN=C=C(O)O.F[C@@H]1NS[C@@H]1F
* C/N=C\C(=O)O.F[C@@H]1NS[C@@H]1F, activation energy 9.5 ± 0.8 kcal/mol


NOCC(O)O.OCC=S
* NOC[C@@H](O)O[C@H](S)CO, activation energy 29.5 ± 0.7 kcal/mol  (addition)
* NO[C@@H](C(O)O)[C@H](S)CO, activation energy 57.3 ± 0.7 kcal/mol  (addition)


C=C(C)C1NCN1C
* C=C(C)C=N.C=NC, activation energy 41.5 ± 2.1 kcal/mol  (retro-[2+2] cycloaddition)
* C=NCNC=C(C)C, activation energy 43.7 ± 0.6 kcal/mol
* C=C(C)/C=N\C.C=N, activation energy 51.2 ± 2.1 kcal/mol  (retro-[2+2] cycloaddition)


CC#C[C@@H](C)[C@@](N)(O)[SiH3]
* CC#CC(C)C(=O)[SiH3].N, activation energy 39.5 ± 0.6 kcal/mol  (loss of ammonia)
* CC=C=CC.NC(=O)[SiH3], activation energy 41.5 ± 0.6 kcal/mol


CC=C=S.OC1C=CC=N1
* C/C=C(\S)C1C=CC(O)=N1, activation energy 20.8 ± 0.7 kcal/mol  (addition)
* CCC(=S)C1C=CC(O)=N1, activation energy 23.6 ± 0.7 kcal/mol  (addition)
* CC#CS[C@@H]1C=N[C@H](O)C1, activation energy 25.3 ± 0.7 kcal/mol  (addition)
* CC#CS[C@@H]1CC=N[C@H]1O, activation energy 29.0 ± 0.7 kcal/mol  (addition)
* C[C@@H]1C(=S)N2C=C[C@H]1[C@H]2O, activation energy 29.1 ± 0.7 kcal/mol  ([4+2] cycloaddition)